Easiest reactions found, calculated (electronic energies, gas phase; products apart; ±0.8 kcal/mol)

Start: CC(Cl)(CO)C(C)(C)SC=S
* C=C(C)C(C)(Cl)CO.S=CS, barrier 41.8 kcal/mol; reaction energy +20.6 kcal/mol
* C=C(CO)C(C)(C)SC=S.Cl, barrier 45.5 kcal/mol; reaction energy +20.1 kcal/mol
* C/C(=C\O)C(C)(C)SC=S.Cl, barrier 55.1 kcal/mol; reaction energy +12.2 kcal/mol
* CC(C)(SC=S)C(CO)CCl, barrier 62.6 kcal/mol; reaction energy +4.3 kcal/mol
* C=O.CC(Cl)C(C)(C)SC=S, barrier 98.3 kcal/mol; reaction energy +19.0 kcal/mol